Isomers, calculated energies in kJ/mol (gas phase, electronic energies; best shapes found; machine-learned potential)

BrC1=CCOCO[SiH2]1  0
O=COC/C=C(\[SiH3])Br  102 ± 2
C=CC([SiH3])(Br)OC=O  120 ± 2
O=CO[C@@H]1C[C@@]1([SiH3])Br  139 ± 2
[SiH2]=C(Br)C1COCO1  253 ± 2

[SiH3]CCc1cccs1  0
[SiH3]C/C=C1\C=CCS1  61 ± 2
C1=CC2(CC[SiH2]2)SC1  68 ± 2
[SiH3][C@@H]1C[C@]12C=CCS2  115 ± 2
[SiH3]CC=C=C/C=C\S  199 ± 2

N#CC1=CC(Cl)CC1  0
N=C1C2=C1C(Cl)CC2  299 ± 2
NC1=C2CCC(Cl)=C12  356 ± 2
NC1=C2C1=CCC2Cl  365 ± 2

CC(=O)CCCCO  0
O=CCCCCCO  32 ± 1
OC/C=C\CCCO  84 ± 1
C=CCOCCCO  110 ± 1
OCCCCC1CO1  122 ± 1
OCCCC1COC1  123 ± 1

NCC1(S)CNCN1  0
C/N=C(/CN)SCN  15 ± 2
C=NC(S)(CN)CN  35 ± 2
C=[NH+]C([S-])(CN)CN  99 ± 2

CC(C)CCOS(C)(=O)=O  0
C=S(=O)(O)OCCC(C)C  204 ± 3
CC(C)CC1OS1(C)(=O)O  245 ± 3